Loss of carbon dioxide, calculated reaction energy and barrier (gas phase, electronic energies; products apart; closed-shell steps only; machine-learned potential)

reaction energy, barrier in kcal/mol
N=C(CC(=O)O)CC(F)F>>CC(=N)CC(F)F.O=C=O  -6.8 ± 0.7  77.0 ± 0.7
N#CC(=N)CC(=O)O>>CC(=N)C#N.O=C=O  -8.6 ± 0.6  74.8 ± 0.6
CC(=N)C(=O)O>>CC=N.O=C=O  -3.9 ± 0.4  77.5 ± 0.4
CC(=N)CC(=O)O>>CC(C)=N.O=C=O  -4.6 ± 0.5  76.3 ± 0.5
N=C(Cl)CCC(=O)O>>CCC(=N)Cl.O=C=O  -5.5 ± 0.6  82.5 ± 0.6
N#CC(=N)CC(=O)O>>C=C(N)C#N.O=C=O  -6.6 ± 0.6  23.5 ± 0.6
N=C(CC(=O)O)CC(F)F>>C=C(N)CC(F)F.O=C=O  -4.0 ± 0.7  18.6 ± 0.7
O=C(F)O/C(S)=C\F>>F/C=C(\F)S.O=C=O  -5.2 ± 0.6  64.5 ± 0.6
CC(=N)CC(=O)O>>C=C(C)N.O=C=O  -0.7 ± 0.5  18.5 ± 0.5
N=C(Cc1cccs1)C(=O)O>>N=CCc1cccs1.O=C=O  -4.8 ± 0.8  78.4 ± 0.8
CSC(=N)CCC(=O)O>>CCC(=N)SC.O=C=O  -5.0 ± 0.6  77.3 ± 0.6
COc1ccc(CC(=N)CC(=O)O)cc1>>COc1ccc(CC(C)=N)cc1.O=C=O  -5.2 ± 1.1  75.8 ± 1.1